Calculated reactions, lowest barriers found (electronic energies, gas phase; products apart; closed-shell steps only)

From C#CC(F)CC(=C)C
* C#C/C=C/C(=C)C.F, activation energy 58.5 ± 0.6 kcal/mol   ΔE +3.4 ± 0.6 kcal/mol
* C#CC1(F)CC1(C)C, activation energy 71.2 ± 2.1 kcal/mol   ΔE +5.2 ± 0.6 kcal/mol
* C=C1C=C(C)CC1F, activation energy 73.2 ± 0.6 kcal/mol   ΔE -38.6 ± 0.6 kcal/mol

From OB(O)CC(F)C(F)(F)F
* C=CC(F)(F)F.OB(O)F, activation energy 39.2 ± 0.7 kcal/mol   ΔE -16.3 ± 0.7 kcal/mol
* F.OB(O)/C=C/C(F)(F)F, activation energy 63.4 ± 0.7 kcal/mol   ΔE +13.2 ± 0.7 kcal/mol
* OB(F)CC(F)C(O)(F)F, activation energy 74.2 ± 0.7 kcal/mol   ΔE -6.0 ± 0.7 kcal/mol
* F.OB(O)CC(F)=C(F)F, activation energy 82.3 ± 0.7 kcal/mol   ΔE +37.2 ± 0.7 kcal/mol
* F.OB1CC(F)C(F)(F)O1, activation energy 83.3 ± 0.7 kcal/mol   ΔE +8.4 ± 0.7 kcal/mol
* OB(O)CC(F)(F)C(F)F, activation energy 113.8 ± 0.7 kcal/mol   ΔE +5.4 ± 0.7 kcal/mol

From C#CC(F)CC(F)F
* C#C/C=C/C(F)F.F, activation energy 62.4 ± 0.6 kcal/mol   ΔE +10.7 ± 0.6 kcal/mol
* C#CC(F)/C=C/F.F, activation energy 68.9 ± 0.6 kcal/mol   ΔE +23.2 ± 0.6 kcal/mol
* C=C(F)F.C=C=CF, activation energy 70.3 ± 0.6 kcal/mol   ΔE +31.8 ± 0.6 kcal/mol
* C#CC(F)/C=C\F.F, activation energy 72.7 ± 0.6 kcal/mol   ΔE +23.2 ± 0.6 kcal/mol
* C=C1[C@H](F)[C@H]1C(F)F, activation energy 103.0 ± 0.6 kcal/mol   ΔE +7.4 ± 0.6 kcal/mol

From CSC(F)C[Si](C)(C)C
* C=CSC.C[Si](C)(C)F, activation energy 43.7 ± 0.6 kcal/mol   ΔE -22.8 ± 0.6 kcal/mol
* CS/C=C/[Si](C)(C)C.F, activation energy 51.4 ± 0.6 kcal/mol   ΔE +12.8 ± 0.6 kcal/mol
* CS.C[Si](C)(C)/C=C/F, activation energy 66.4 ± 0.7 kcal/mol   ΔE +24.9 ± 0.6 kcal/mol
* CF.C[Si](C)(C)CC=S, activation energy 86.2 ± 0.7 kcal/mol   ΔE +22.8 ± 0.6 kcal/mol
* C.CSC(F)C=[Si](C)C, activation energy 92.1 ± 0.6 kcal/mol   ΔE +49.2 ± 0.6 kcal/mol
* C=[Si](C)C.CSC(C)F, activation energy 92.6 ± 0.7 kcal/mol   ΔE +52.5 ± 0.7 kcal/mol

From COCCCF
* C=CCOC.F, activation energy 63.4 ± 0.4 kcal/mol   ΔE +14.8 ± 0.4 kcal/mol
* C1CCOC1.F, activation energy 87.2 ± 0.5 kcal/mol   ΔE -4.5 ± 0.4 kcal/mol
* COCC(C)F, activation energy 88.6 ± 0.5 kcal/mol   ΔE -2.4 ± 0.4 kcal/mol
* C=O.CCCF, activation energy 90.7 ± 2.1 kcal/mol   ΔE +9.2 ± 0.4 kcal/mol

From CCCC(F)C(C)=O
* CC/C=C/C(C)=O.F, activation energy 62.7 ± 0.6 kcal/mol   ΔE +10.4 ± 0.6 kcal/mol
* CC/C=C\C(C)=O.F, activation energy 63.8 ± 0.6 kcal/mol   ΔE +12.7 ± 0.6 kcal/mol
* C/C(O)=C\F.C=CC, activation energy 64.9 ± 0.6 kcal/mol   ΔE +40.3 ± 0.6 kcal/mol
* C=C(O)C(F)CCC, activation energy 69.7 ± 0.6 kcal/mol   ΔE +11.4 ± 0.6 kcal/mol
* CCC/C(F)=C(/C)O, activation energy 72.3 ± 0.6 kcal/mol   ΔE +12.4 ± 0.6 kcal/mol
* C[C@]1(O)CCC[C@@H]1F, activation energy 78.3 ± 0.6 kcal/mol   ΔE -4.2 ± 0.6 kcal/mol
* C=C=O.CCCCF, activation energy 92.2 ± 0.6 kcal/mol   ΔE +29.0 ± 0.6 kcal/mol
* C.CCCC(F)=C=O, activation energy 92.4 ± 0.6 kcal/mol   ΔE +40.3 ± 0.6 kcal/mol